O=CCC1CC1 with 8 partners: lowest computed barriers found (electronic energies, gas phase; relative to separate molecules; ±2 kJ/mol)

barrier and reaction energy in kJ/mol
hydroxyborane → OBOCCC1CC1   47   -228
hydrogen chloride → OC(Cl)CC1CC1   89   -51
methyl azide → CN1N=NOC1CC1CC1   96   5
hydroxylamine → NOC(O)CC1CC1   141   -68
methanethiol → CSC(O)CC1CC1   147   -66
pyrrole → O[C@@H](CC1CC1)[C@H]1C=CN=C1   161   6
furan → C1=CC(O/C=C/C2CC2)CO1   185   39
phosphine → OC(P)CC1CC1   187   -51